Isomers, calculated energies in kcal/mol (gas phase, no zero-point energy; best shapes found; ±0.6 kcal/mol)

isomer,energy
OC1CCS1,0.0
OCC1CS1,1.0
O/C=C/CS,2.5
C=C(S)CO,4.1
OC/C=C\S,6.1

isomer,energy
CCC(=O)CN=C=O,0.0
CC1C(=N)OCC1=O,7.9
CCc1coc(=N)o1,18.0
CCC(=O)COC#N,30.4
C/C=C(/O)COC#N,40.0
CC/C(O)=C\OC#N,42.1
CC1N[C]OCC1=O,47.4